[R][SiH2]OC (loss of hydrogen): calculated barriers against R (electronic energies, gas phase; products apart; closed-shell steps only; lowest routes found)

R = methylthio: CO[SiH2]SC → CS[SiH]1CO1.[H][H]

| R | barrier (kJ/mol) | reaction energy (kJ/mol) |
|---|---|---|
| methyl | 364 ± 2 | 196 ± 1 |
| ethyl | 362 ± 2 | 194 ± 2 |
| cyclopropyl | 369 ± 2 | 195 ± 2 |
| silyl | 363 ± 2 | 192 ± 1 |
| chloro | 383 ± 2 | 209 ± 1 |
| fluoro | 362 ± 1 | 212 ± 1 |
| fluoromethyl | 371 ± 2 | 202 ± 2 |
| hydroxy | 357 ± 1 | 199 ± 1 |
| trimethylsilyl | 356 ± 2 | 188 ± 2 |
| bromo | 370 ± 1 | 209 ± 1 |
| cyano | 380 ± 2 | 213 ± 2 |
| tert-butyl | 360 ± 2 | 195 ± 2 |
| isopropyl | 360 ± 2 | 195 ± 2 |
| methylthio | 370 ± 2 | 205 ± 2 |
| H | 367 ± 1 | 199 ± 1 |
| aminomethyl | 364 ± 2 | 195 ± 2 |